Easiest reactions found, calculated (gas phase, no zero-point energy; products apart; from a machine-learned potential, ±0.7 kcal/mol)

product, barrier, reaction energy (kcal/mol)

C=CC(N=C=O)OC(C)=O
C=C/C=N/C(=O)OC(C)=O	28.0	5.4
CC(=O)O/C=C/COC#N	42.0	26.8
CC(=O)OC/C=C/N=C=O	42.3	-0.5
CC(=O)OC1=NC(=O)CC1	69.3	-11.9
C=C=O.C=CC(O)N=C=O	76.1	39.0
C=CC(=N)OC(C)=O.[C-]#[O+]	90.6	13.4

C=CC(N=C=O)NC(C)=O
C=C/C=N/C(=O)OC(C)=N	36.4	18.9
C=C/C=N\C(C)=O.N=C=O	43.5	20.4
C=CC(N=C=O)/N=C(\C)O	48.8	12.4
CC(=O)NC1=NC(=O)CC1	63.3	-22.1
C=C/C=N/C(C)=O.N=C=O	65.1	18.8
C=CC1NC(=C)OC(=O)N1	78.8	14.7
C=C1NC(N=C=O)CCO1	80.3	14.4